Calculated reactions, lowest barriers found (gas phase, no zero-point energy; products apart; closed-shell steps only; from a machine-learned potential)

# C=CC[C@@H](C)[C@@H](C)S
→ C[C@@H]1C[C@H](C)S[C@@H]1C: activation energy 266 ± 2 kJ/mol   ΔE -86 ± 2 kJ/mol
→ C[C@@H]1CCCS[C@@H]1C: activation energy 311 ± 2 kJ/mol   ΔE -85 ± 2 kJ/mol
→ C=CCCC.CC=S: activation energy 324 ± 2 kJ/mol   ΔE +98 ± 2 kJ/mol
→ C[C@H]1C[C@@H](C)[C@H](S)C1: activation energy 376 ± 3 kJ/mol   ΔE -56 ± 2 kJ/mol
→ C.C=CCC(C)C=S: activation energy 379 ± 9 kJ/mol   ΔE +83 ± 2 kJ/mol
→ C=CCC(C)CCS: activation energy 379 ± 2 kJ/mol   ΔE +8 ± 2 kJ/mol
→ C[C@@H]1CCC[C@]1(C)S: activation energy 408 ± 3 kJ/mol   ΔE -65 ± 2 kJ/mol
# CC=C=C(/C=C\C)CO
→ C=C/C=C(\C=C/C)CO: activation energy 120 ± 2 kJ/mol   ΔE -52 ± 2 kJ/mol
→ C/C=C\C#CCC.C=O: activation energy 175 ± 2 kJ/mol   ΔE +69 ± 2 kJ/mol
→ CC#C/C(=C\CC)CO: activation energy 204 ± 2 kJ/mol   ΔE -15 ± 2 kJ/mol
→ CC=C=C1COC(C)C1: activation energy 311 ± 2 kJ/mol   ΔE -43 ± 2 kJ/mol
# CC(=C=C=C=S)CO
→ C=O.CC#CC=C=S: activation energy 189 ± 2 kJ/mol   ΔE +77 ± 2 kJ/mol
→ C=O.CC=C=C=C=S: activation energy 276 ± 9 kJ/mol   ΔE +87 ± 2 kJ/mol
→ C/C=C(/C=O)C=C=S: activation energy 283 ± 2 kJ/mol   ΔE -120 ± 2 kJ/mol
→ CC1=C(C=C=S)OC1: activation energy 285 ± 2 kJ/mol   ΔE -9 ± 2 kJ/mol
→ OCC1=C(C#CS)C1: activation energy 346 ± 2 kJ/mol   ΔE +127 ± 2 kJ/mol